Lowest calculated barriers found (gas phase, electronic energies; relative to the pair in contact; products in contact; ±0.8 kcal/mol)

Reactant: CC(=O)[O-].O=C1C=CC(=O)N1
Product: CC(=O)O.O=C1C=CC([O-])=N1
Barrier: 0.8 kcal/mol
Reaction energy: -1.1 kcal/mol

Reactant: CC(=O)[O-].O=C1C=CC(=O)N1
Product: CC(=O)OC1C=C([O-])NC1=O
Barrier: 14.7 kcal/mol
Reaction energy: 12.4 kcal/mol

Reactant: CC(=O)[O-].O=C1C=CC(=O)N1
Product: C.O=C1C=CC([O-])=N1.O=C=O
Barrier: 48.1 kcal/mol
Reaction energy: 0.5 kcal/mol

Reactant: CC(=O)[O-].CC1=CC(=O)NC1=O
Product: CC(=O)O.CC1=CC([O-])=NC1=O
Barrier: 0.3 kcal/mol
Reaction energy: -0.7 kcal/mol

Reactant: CC(=O)[O-].CC1=CC(=O)NC1=O
Product: CC(=O)OC1(C)C=C([O-])NC1=O
Barrier: 19.7 kcal/mol
Reaction energy: 15.0 kcal/mol

Reactant: CC(=O)[O-].CC1=CC(=O)NC1=O
Product: CC(=O)OC(=O)/C(C)=C\C(=N)[O-]
Barrier: 30.9 kcal/mol
Reaction energy: 30.2 kcal/mol

Reactant: CC#[O+].O=C1C=C(C(=O)O)C(=O)N1
Product: CC(=O)OC(=[OH+])C1=CC(=O)NC1=O
Barrier: 13.1 kcal/mol
Reaction energy: 2.0 kcal/mol